Calculated barriers (gas phase, electronic energies; relative to separate molecules; closed-shell steps only; machine-learned potential)

Reactions of F[C@@]12OC[C@@H](O1)[SiH2]2

| product | barrier (kJ/mol) | kind |
|---|---|---|
| O=CCOC(F)=[SiH2] | 165 ± 2 |  |
| O=C(F)OCC=[SiH2] | 187 ± 2 |  |
| O=CC[SiH2]C(=O)F | 233 ± 2 |  |
| FC1([SiH3])OC=CO1 | 266 ± 3 |  |

---

Reactions of C=C1CN1.O=C1OSS1

| product | barrier (kJ/mol) | kind |
|---|---|---|
| C=C1C[NH+]1S[S-].O=C=O | 91 ± 9 |  |
| OC1(CC2=NC2)OSS1 | 105 ± 3 | addition |
| N=C1COC2(C1)OSS2 | 206 ± 3 |  |
| C1N=C1COC1OSS1 | 257 ± 3 | addition |

---

Reactions of COC(C)=C=NOCN

| product | barrier (kJ/mol) | kind |
|---|---|---|
| COC(C)C#N.NC=O | 62 ± 3 |  |
| C=N.CO/C(C)=C\N=O | 203 ± 3 |  |
| C=N.CO/C(C)=C/N=O | 223 ± 3 |  |
| C=O.CC#CNOCN | 257 ± 3 | loss of formaldehyde |

---

Reactions of CSC(C)(O)/C(N)=C/O

| product | barrier (kJ/mol) | kind |
|---|---|---|
| CC(=O)/C(N)=C/O.CS | 174 ± 3 | loss of methanethiol |
| C=C(O)/C(N)=C/O.CS | 234 ± 3 | loss of methanethiol |
| C.CSC(=O)/C(N)=C/O | 360 ± 3 | loss of methane |

---

Reactions of C[C@@H]1CCCC[C@@]1(N)N=C=S

| product | barrier (kJ/mol) | kind |
|---|---|---|
| C=CCCCC/C(N)=N/C=S | 293 ± 3 |  |
| C=CCCC(C)/C([NH3+])=N\[C-]=S | 397 ± 3 |  |
| CC1CCCCC12NC(=S)N2 | 409 ± 3 |  |
| CCCCC(C)C(=N)N=C=S | 474 ± 3 |  |

---

Reactions of B/C(O)=C\C=C.NC1C[SiH2]C1

| product | barrier (kJ/mol) | kind |
|---|---|---|
| C/C=C/C(=[OH+])[BH2-][Si@H]1C[C@H](N)C1 | 162 ± 3 | addition |

---

Reactions of C#CC(C)(CN)SC

| product | barrier (kJ/mol) | kind |
|---|---|---|
| C=C=C(C)CN.C=S | 177 ± 2 |  |
| C=C=C(C)SC.C=N | 203 ± 2 |  |
| C[S+]1C=[C-]C1(C)CN | 233 ± 2 | ring closure (ring of 4) |
| C=C1NCC1(C)SC | 317 ± 2 |  |

---

Reactions of CC(CO)CCS

| product | barrier (kJ/mol) | kind |
|---|---|---|
| C=C(C)CCS.O | 303 ± 2 | loss of water |
| C=CC(C)CO.S | 306 ± 2 | loss of hydrogen sulfide |
| C=S.CC(C)CO | 342 ± 2 |  |
| C.OCC1CCS1 | 375 ± 2 | loss of methane |
| C=O.CCCCS | 387 ± 2 | loss of formaldehyde |

---

Reactions of CCC1C=C(F)CC1

| product | barrier (kJ/mol) | kind |
|---|---|---|
| C=C.FC1C=CCC1 | 274 ± 2 | loss of ethylene |
| CC.FC1=CCC=C1 | 329 ± 2 | loss of ethane |
| CC[C@@H]1C[C@@H]2[C@H](F)[C@H]12 | 358 ± 9 |  |
| CC[C@@H]1C[C@H]2[C@H](F)[C@@H]12 | 363 ± 9 |  |
| CCC1C=C=CC1.F | 465 ± 2 | loss of hydrogen fluoride |

---

Reactions of N=C(N)C(O)Br

| product | barrier (kJ/mol) | kind |
|---|---|---|
| Br.N=C(N)C=O | 166 ± 2 | loss of hydrogen bromide |
| Br.NC1=NC1O | 239 ± 2 | loss of hydrogen bromide |
| NC(N)=C(O)Br | 264 ± 2 | [1,3] hydrogen shift |
| N.N#CC(O)Br | 271 ± 2 | loss of ammonia |
| N=C(N)C(=O)Br.[H][H] | 392 ± 2 | loss of hydrogen |

---

Reactions of C#CN(OC)OC

| product | barrier (kJ/mol) | kind |
|---|---|---|
| C=C=NOC.C=O | 108 ± 2 | loss of formaldehyde |
| COC1=CN1OC | 207 ± 9 |  |
| C#CN=O.COC | 321 ± 2 |  |

---

Reactions of C[C@@]1([C@H]2C=CNC2)N[C@H]1N

| product | barrier (kJ/mol) | kind |
|---|---|---|
| C/C(=C1/C=CNC1)C(N)N | 293 ± 3 |  |
| C[C@@](N)(C=N)[C@H]1C=CNC1 | 334 ± 3 |  |
| C=C(C(N)N)C1C=CNC1 | 344 ± 3 |  |